Calculated reactions, lowest barriers found (electronic energies, gas phase; relative to the pair in contact; products in contact; machine-learned potential, ±0.9 kcal/mol)

From C=[N+]([O-])[O-].O=C1C=CC(=O)C(F)=C1

| product | barrier (kcal/mol) | reaction energy (kcal/mol) | kind |
|---|---|---|---|
| O=C1C=CC([O-])=C(F)C1C[N+](=O)[O-] | 5.9 | -13.7 | addition |
| C=[N+]([O-])OC1C=C([O-])C(F)=CC1=O | 7.8 | +7.3 | addition |
| C=[N+]([O-])OC1(F)C=C([O-])C=CC1=O | 10.1 | +5.7 | addition |
| C[N+](=O)[O-].O=C1C=C=C([O-])C(F)=C1 | 26.7 | +19.8 | hydrogen transfer between molecules |